Isomers, calculated energies in kJ/mol (gas phase, electronic energies; best shapes found; machine-learned potential, ±2 kJ/mol)

| isomer | energy |
|---|---|
| C[C@]1(P)O[C@@H](F)CC1=O | 0 |
| C[C@@]1(C(=O)P)C[C@H](F)O1 | 75 |
| C[C@@]1(C(O)=P)C[C@H](F)O1 | 102 |
| C[C@@]1([C@H]2OP2)C[C@H](F)O1 | 106 |

| isomer | energy |
|---|---|
| CN(CON=O)[N+](=O)[O-] | 0 |
| CN(C[N+](=O)[O-])[N+](=O)[O-] | 1 |
| O=[N+]([O-])N1CON(O)C1 | 31 |

| isomer | energy |
|---|---|
| CC(=O)/C=N/CN | 0 |
| CC(O)=C=NCN | 106 |
| CC([O-])=C=[NH+]CN | 132 |

| isomer | energy |
|---|---|
| NC1=CC(Cl)N[SiH2]1 | 0 |
| N=CCC(=N)[SiH2]Cl | 3 |
| N=C1CC(Cl)N[SiH2]1 | 15 |
| C=C(N)[SiH2]/N=C/Cl | 71 |